Isomers, calculated energies in kcal/mol (gas phase, no zero-point energy; best shapes found)

isomer,energy
O=C=C=C/C=C/OCCl,0.0
O=CC#C/C=C/OCCl,2.2 ± 0.7
O=C=C=C=CCOCCl,9.2 ± 0.7
OC=C=C=C=COCCl,29.1 ± 0.7

isomer,energy
C=C(C)C(F)(F)CN,0.0
C=C(F)C(C)(N)CF,8.1 ± 0.6
C/C(CF)=C(/F)CN,10.8 ± 0.6
C[C@@H](CF)[C@@]1(F)CN1,18.4 ± 0.6

isomer,energy
OC1=CCCC1O,0.0
O=CCCCC=O,1.4 ± 0.3
O[C@@H]1C=CC[C@@H]1O,4.0 ± 0.3
OC1C=CCCO1,4.5 ± 0.3
O=CCC/C=C/O,10.3 ± 0.3
O/C=C/C/C=C/O,19.1 ± 0.3
C=COC(O)C=C,25.8 ± 0.3
O[C@@H]1O[C@H]2CC[C@@H]12,29.1 ± 0.3

isomer,energy
CC1CCOC(=N)C1=O,0.0
C=C/C=C(/OC)C(N)=O,8.7 ± 0.6
COC1=CCCOC1=N,17.4 ± 0.6
CO/C(C#N)=C/CCO,23.9 ± 0.6
COC1=C(N)OCC=C1,26.1 ± 0.6
C=C/C=C(/OC)C(=N)O,27.8 ± 0.6
CO/C(C=N)=C/CC=O,29.4 ± 0.6
C=[O+][C-]1CCCOC1=N,57.6 ± 0.6